Calculated reactions (electronic energies, gas phase; relative to separate molecules; closed-shell steps only; from a machine-learned potential)

{
 "reactant": "[BH3-][O+](C)COCN(C)C",
 "reactions_kcal_mol": [
  {
   "product": "BOCOCN(C)C.C",
   "barrier": 64.3,
   "error": 0.7,
   "type": "loss of methane"
  }
 ]
}

{
 "reactant": "C=C/C=C/CC#CC",
 "reactions_kcal_mol": [
  {
   "product": "CC1=C2CC2C=CC1",
   "barrier": 47.0,
   "error": 0.3
  },
  {
   "product": "C=C=CC1C/C1=C\\C",
   "barrier": 69.1,
   "error": 0.3
  }
 ]
}

{
 "reactant": "CSC(C)=O.c1cc[nH]c1",
 "reactions_kcal_mol": [
  {
   "product": "CS[C@]1(C)O[C@H]2C=C[C@@H]1N2",
   "barrier": 37.0,
   "error": 0.7,
   "type": "[4+2] cycloaddition"
  },
  {
   "product": "CS[C@](C)(O)[C@H]1C=CN=C1",
   "barrier": 46.9,
   "error": 0.7,
   "type": "addition"
  },
  {
   "product": "CS[C@](C)(O)[C@@H]1C=CN=C1",
   "barrier": 47.0,
   "error": 0.7,
   "type": "addition"
  },
  {
   "product": "CC(=O)n1cccc1.CS",
   "barrier": 50.3,
   "error": 0.7
  },
  {
   "product": "CSC(C)(O)n1cccc1",
   "barrier": 51.9,
   "error": 0.7,
   "type": "addition"
  },
  {
   "product": "CSC(=O)CC1C=CCN1",
   "barrier": 60.4,
   "error": 0.7,
   "type": "addition"
  },
  {
   "product": "CC(=O)SCC1C=CCN1",
   "barrier": 65.8,
   "error": 0.7,
   "type": "addition"
  }
 ]
}